Easiest reactions found, calculated (gas phase, no zero-point energy; products apart; from a machine-learned potential)

From O=C1CC2(CCSC2)O1
  C=C1CCSC1.O=C=O   activation energy 1.60 ± 0.03 eV, reaction energy -0.37 ± 0.03 eV  (retro-[2+2] cycloaddition)
  C=C=O.O=C1CCSC1   activation energy 2.39 ± 0.03 eV, reaction energy 1.23 ± 0.03 eV  (retro-[2+2] cycloaddition)
  C1CC2(CO2)CS1.[C-]#[O+]   activation energy 4.01 ± 0.03 eV, reaction energy 1.36 ± 0.03 eV  (loss of carbon monoxide)

From C=CN(C)C(S)COC
  C/C=[N+](/C)C([S-])COC   activation energy 0.95 ± 0.03 eV, reaction energy 0.49 ± 0.03 eV  ([1,5] hydrogen shift)
  C=C[NH+](C)C([S-])COC   activation energy 1.45 ± 0.03 eV, reaction energy 0.92 ± 0.03 eV  ([1,3] hydrogen shift)
  C/C=[N+](\C)C([S-])COC   activation energy 1.80 ± 0.03 eV, reaction energy 0.51 ± 0.03 eV  ([1,5] hydrogen shift)
  C=CNC.CO/C=C/S   activation energy 3.36 ± 0.03 eV, reaction energy 0.78 ± 0.03 eV
  CC[C@@H]1OC[C@@H](S)N1C   activation energy 3.89 ± 0.03 eV, reaction energy -0.87 ± 0.03 eV

From C=NC1([SiH3])CCC1=S
  C#N.[SiH3]C1=C(S)CC1   activation energy 1.72 ± 0.02 eV, reaction energy 0.28 ± 0.02 eV  (loss of hydrogen cyanide)
  C=C.C=NC([SiH3])=C=S   activation energy 2.06 ± 0.02 eV, reaction energy 1.15 ± 0.02 eV  (retro-[2+2] cycloaddition)
  [SiH3]C12CC=C1SCN2   activation energy 2.10 ± 0.02 eV, reaction energy 0.13 ± 0.02 eV
  C1N=C2CCC([SiH2]2)S1   activation energy 2.18 ± 0.02 eV, reaction energy -0.37 ± 0.02 eV
  C=NC1([SiH3])CC(=S)C1   activation energy 2.38 ± 0.02 eV, reaction energy 0.12 ± 0.03 eV
  C=NC1([SiH3])CC=C1S   activation energy 2.57 ± 0.02 eV, reaction energy 0.34 ± 0.03 eV
  C/N=C(\[SiH3])CC=C=S   activation energy 2.69 ± 0.03 eV, reaction energy 0.13 ± 0.02 eV

From C[C@@H](S)[C@H](Cl)CPO
  C[C@H](Cl)[C@@H](S)CPO   activation energy 2.10 ± 0.03 eV, reaction energy 0.01 ± 0.02 eV
  CC(S)/C=C/PO.Cl   activation energy 2.29 ± 0.02 eV, reaction energy 0.79 ± 0.02 eV  (loss of hydrogen chloride)
  C[C@@H](Cl)[C@@H](C)SPO   activation energy 2.89 ± 0.02 eV, reaction energy -0.63 ± 0.02 eV
  C=CC(Cl)CPO.S   activation energy 3.01 ± 0.03 eV, reaction energy 0.98 ± 0.02 eV  (loss of hydrogen sulfide)
  C[C@@H](S)[C@@H](C)Cl.O=P   activation energy 3.21 ± 0.02 eV, reaction energy 1.06 ± 0.02 eV

From C=CC1(C)NC(=C)N1
  C=C/C(C)=[NH+]/C(=C)[NH-]   activation energy 1.60 ± 0.09 eV, reaction energy 0.94 ± 0.02 eV  (ring opening)
  CC1=CCCC(=N)N1   activation energy 1.85 ± 0.03 eV, reaction energy -1.93 ± 0.02 eV  ([3,3] sigmatropic shift)
  C=CC1(C)N=C(C)N1   activation energy 3.12 ± 0.02 eV, reaction energy -0.47 ± 0.02 eV  ([1,3] hydrogen shift)

From CC1=NC#S#C1
  [C-]#[N+]C(C)=C=S   activation energy 0.23 ± 0.09 eV, reaction energy -2.01 ± 0.09 eV  (ring opening)
  CC#CSC#N   activation energy 0.96 ± 0.09 eV, reaction energy -2.25 ± 0.09 eV  (ring opening)